Addition: 10 computed examples (gas phase, no zero-point energy; relative to the pair in contact; closed-shell steps only; from a machine-learned potential)

reaction energy in kJ/mol
C=C[O-].O=C1C=CC(=O)C(C(F)(F)F)=C1 | C=COC1C(=O)C=CC([O-])=C1C(F)(F)F | -16 ± 4
C=C[O-].CSC1=CC(=O)C=CC1=O | C=COC1C=C([O-])C=C(SC)C1=O | +21 ± 4
C#CC1=CC(=O)C=CC1=O.CC(=O)[O-] | C#CC1=CC(=O)C(OC(C)=O)C=C1[O-] | +28 ± 2
C=C[O-].O=C1C=CC(=O)C(Br)=C1 | C=COC1([O-])C=CC(=O)C(Br)=C1 | -8 ± 4
C=C[O-].COC(=O)C1=CC(=O)C=CC1=O | C=COC1C=C([O-])C(C(=O)OC)=CC1=O | +16 ± 3
C=C(C)C1=CC(=O)C=CC1=O.CC(=O)[O-] | C=C(C)C1=CC([O-])=CC(OC(C)=O)C1=O | +33 ± 3
CC(=O)[O-].O=C1C=CC(=O)C(C2CO2)=C1 | CC(=O)O[C@@]1([C@@H]2CO2)C=C([O-])C=CC1=O | +50 ± 3
CC(=O)[O-].NCC1=CC(=O)C=CC1=O | CC(=O)OC1C(=O)C=CC([O-])=C1CN | +48 ± 4
O=C1C=CC(=O)C(c2cccs2)=C1.[BH4-] | [BH3-]C1(c2cc([O-])ccc2O)C=CC=[S+]1 | +1 ± 9
CC1=CC(=O)C=CC1=O.C[S-] | Cc1cc(OCS)ccc1[O-] | +14 ± 3